Calculated reactions, lowest barriers found (electronic energies, gas phase; products apart; closed-shell steps only)

reactant: C[C@H](O)O[C@@H]1CC=N1
product: C=C/N=C/OC(C)O
reaction energy: -74 ± 2 kJ/mol
barrier: 115 ± 2 kJ/mol

reactant: C[C@H](O)O[C@@H]1CC=N1
product: CC=O.N=CCC=O
reaction energy: -7 ± 2 kJ/mol
barrier: 156 ± 2 kJ/mol

reactant: C[C@H](O)O[C@@H]1CC=N1
product: C1=NCC1.CC(=O)O
reaction energy: -31 ± 2 kJ/mol
barrier: 185 ± 2 kJ/mol

reactant: C[C@H](O)O[C@@H]1CC=N1
product: C#N.C=COC(C)O
reaction energy: 8 ± 2 kJ/mol
barrier: 262 ± 2 kJ/mol

reactant: C[C@H](O)O[C@@H]1CC=N1
product: C=CO.OC1CC=N1
reaction energy: 97 ± 2 kJ/mol
barrier: 275 ± 2 kJ/mol

reactant: C[C@H](O)O[C@@H]1CC=N1
product: [C-]#[N+][C@@H](C)O[C@H](C)O
reaction energy: -35 ± 2 kJ/mol
barrier: 312 ± 3 kJ/mol

reactant: CCC1=C(SC(F)F)CCN1
product: C/C=C1\[NH2+]CC[C-]1SC(F)F
reaction energy: 225 ± 3 kJ/mol
barrier: 335 ± 3 kJ/mol

reactant: C=CC(C)(CP)OC
product: C/C=C(\C)CP.C=O
reaction energy: 35 ± 2 kJ/mol
barrier: 192 ± 2 kJ/mol

reactant: C=CC(C)(CP)OC
product: CO[C@]1(C)CP[C@@H]1C
reaction energy: -39 ± 2 kJ/mol
barrier: 216 ± 9 kJ/mol

reactant: C=CC(C)(CP)OC
product: C=CC(=C)CP.CO
reaction energy: 58 ± 2 kJ/mol
barrier: 273 ± 2 kJ/mol